Calculated start, saddle point and product (gas phase, no zero-point energy; ±0.6 kcal/mol)

S=C1CC2CON1N2 → C=O.[S-]C1=N[NH+]=CC1 (retro-cycloaddition)

Reactant (Å):
S -0.65 -2.03 -2.26
C -0.28 -1.16 -0.97
C 1.01 -0.45 -0.59
C 0.56 0.26 0.68
C -0.44 1.34 0.26
O -1.53 0.57 -0.25
N -1.22 -0.89 0.12
N -0.34 -0.78 1.20
H 1.34 0.21 -1.39
H 1.79 -1.18 -0.39
H 1.34 0.56 1.37
H -0.77 1.94 1.11
H -0.06 1.98 -0.53
H -0.87 -0.49 2.01

Transition state (Å), 7 kcal/mol above it:
S -0.64 -2.24 -2.14
C -0.28 -1.35 -0.83
C 0.96 -0.53 -0.56
C 0.56 0.17 0.71
C -0.51 1.52 0.06
O -1.34 0.93 -0.70
N -1.08 -1.34 0.32
N -0.41 -0.66 1.21
H 1.19 0.14 -1.39
H 1.81 -1.19 -0.39
H 1.27 0.57 1.42
H -0.88 2.00 0.98
H 0.33 2.08 -0.40
H -0.87 -0.53 2.10

Product (Å), at -11 kcal/mol:
S -0.73 -2.97 -2.17
C -0.46 -2.14 -0.78
C 0.66 -1.10 -0.59
C 0.45 -0.69 0.81
C -0.07 3.30 -0.01
O 0.38 2.35 0.58
N -1.16 -2.25 0.37
N -0.57 -1.38 1.23
H 0.55 -0.27 -1.29
H 1.64 -1.54 -0.77
H 0.94 0.05 1.42
H -1.08 3.68 0.20
H 0.52 3.83 -0.77
H -0.97 -1.31 2.16

Bond lengths, start to saddle to product (Å; atoms in order): C4–C5 1.53, 1.84, 4.11; O6–N7 1.54, 2.50, 4.85